Calculated start, saddle point and product (electronic energies, gas phase; machine-learned potential, ±0.4 kcal/mol)

C(=[O+]/c1ccccc1)/C1CC1 → C=CC/C=[O+]\c1ccccc1

22
reactant, positions in Å
C -1.055 1.382 2.610
C -1.464 2.309 1.571
C -0.615 1.070 1.145
C 0.732 1.354 0.871
O 1.498 0.758 0.050
C 1.010 -0.366 -0.700
C 0.915 -1.586 -0.061
C 0.491 -2.671 -0.822
C 0.190 -2.506 -2.170
C 0.314 -1.260 -2.776
C 0.737 -0.159 -2.036
H -0.271 1.667 3.294
H -1.760 0.654 2.982
H -2.467 2.257 1.179
H -0.980 3.271 1.500
H -1.107 0.267 0.623
H 1.231 2.170 1.388
H 1.177 -1.691 0.981
H 0.407 -3.643 -0.360
H -0.132 -3.355 -2.754
H 0.091 -1.138 -3.825
H 0.859 0.816 -2.484

22
transition state, 34.1 kcal/mol above the reactant
C -0.173 1.088 1.871
C -1.341 2.782 0.948
C -0.583 1.814 0.354
C 0.816 1.504 0.860
O 1.581 0.611 0.156
C 0.948 -0.511 -0.395
C 0.836 -1.674 0.353
C 0.255 -2.793 -0.239
C -0.198 -2.737 -1.553
C -0.063 -1.564 -2.290
C 0.518 -0.441 -1.712
H -0.299 1.677 2.767
H -0.613 0.101 1.846
H -2.399 2.866 0.734
H -0.905 3.498 1.633
H -1.028 1.098 -0.324
H 1.406 2.371 1.126
H 1.233 -1.716 1.358
H 0.173 -3.712 0.322
H -0.641 -3.610 -2.009
H -0.393 -1.526 -3.317
H 0.666 0.471 -2.275

22
product, 5.5 kcal/mol relative to the reactant
C -0.453 1.094 1.466
C -1.517 3.263 0.789
C -1.235 1.991 0.506
C 0.894 1.343 0.953
O 1.519 0.654 0.103
C 0.987 -0.604 -0.365
C 1.115 -1.710 0.450
C 0.642 -2.919 -0.049
C 0.080 -2.980 -1.321
C -0.012 -1.840 -2.110
C 0.454 -0.617 -1.635
H -0.533 1.468 2.483
H -0.755 0.055 1.393
H -2.075 3.872 0.093
H -1.230 3.715 1.729
H -1.510 1.542 -0.439
H 1.415 2.259 1.218
H 1.577 -1.638 1.425
H 0.724 -3.809 0.555
H -0.275 -3.926 -1.702
H -0.435 -1.895 -3.101
H 0.419 0.280 -2.234

Bond lengths, start to saddle to product (Å; atoms in order): C1–C2 1.45, 2.25, 2.51; C3–C4 1.40, 1.52, 2.27; C1–C4 2.49, 1.47, 1.46